Loss of acetylene, calculated barrier and reaction energy (gas phase, electronic energies; products apart; closed-shell steps only; from a machine-learned potential)

barrier, reaction energy in kcal/mol
C=CN1/C(=C/CC)C1(C)N>>C#C.CCCC1=NC1(C)N  68.4 ± 0.7  31.0 ± 0.7
C#CC(O)(F)C(C)(C)CC>>C#C.CCC(C)(C)C(=O)F  74.6 ± 0.7  2.7 ± 0.7
C=CO[SiH3]>>C#C.O[SiH3]  84.8 ± 0.3  30.6 ± 0.3
C#CC(C)(C)C#CC>>C#C.C=C(C)C#CC  100.2 ± 0.3  22.6 ± 0.3
C#CC(C)(F)CF>>C#C.C/C(F)=C\F  110.9 ± 0.5  28.4 ± 0.5